Addition, calculated reaction energy and barrier (gas phase, no zero-point energy; relative to separate molecules; closed-shell steps only; machine-learned potential)

reaction energy, barrier in kcal/mol
CN1NC=C1Cl.OC1CC(=S)N1>>CN1NC[C@@]1(Cl)N1C(=S)C[C@@H]1O  -27.0 ± 0.8  16.8 ± 0.8
C/C=C/CS.NC(=S)OC=S>>C[C@@H](/C=C/S)[C@H](S)OC(N)=S  -21.8 ± 0.8  25.6 ± 0.8
B1C=N1.N#C[SiH](O)F>>N#C[Si](O)(F)N1BC1  -52.6 ± 0.6  38.9 ± 0.6
C#COPCF.CC(S)NO>>CC(NO)SC[C]OPCF  0.3 ± 0.8  40.4 ± 2.2
C/C(=C/Br)CN.CCONCP>>CCONCPC(C)(CN)CBr  -25.5 ± 0.8  45.2 ± 0.8
CCOC(=N)N.COC(C)N=S>>CCOC(N)(N)COC(C)N=S  -7.1 ± 2.2  64.3 ± 2.2